Isomers, calculated energies in kJ/mol (gas phase, no zero-point energy; best shapes found; from a machine-learned potential, ±2 kJ/mol)

| isomer | energy |
|---|---|
| C=C[Si](C)(Cl)CCCl | 0 |
| C=C[Si](Cl)(CC)CCl | 15 |
| C[Si](Cl)(CCl)C1CC1 | 19 |
| C=C[Si](C)(CCl)CCl | 144 |
| C[C@@H]1[C@@H](Cl)[Si@]1(C)CCl | 221 |

| isomer | energy |
|---|---|
| COCNC(=O)NS(C)(=O)=O | 0 |
| COCN/C(O)=N\S(C)(=O)=O | 36 |
| COCNC(=O)N=S(C)(=O)O | 97 |
| COC[NH2+]C(=O)N=S(C)(=O)[O-] | 126 |

| isomer | energy |
|---|---|
| C[C@@H]1O[C@@H](O)SC1=S | 0 |
| O=CS[C@@H]1SC[C@@H]1O | 35 |
| O[C@@H]1O[C@H]2CS[C@H]2S1 | 37 |

| isomer | energy |
|---|---|
| CPC(=O)C1(C)CP1 | 0 |
| CP1CC(CP)C1=O | 5 |
| C=C(CP)C(=O)PC | 28 |
| C=C(CP)C1OP1C | 47 |
| C=C(CP)/C(O)=P\C | 64 |

| isomer | energy |
|---|---|
| C=C(C)NC(=O)N[N+](=O)[O-] | 0 |
| C=C(C)NC(=O)O[N+](=N)[O-] | 54 |
| C=C(C)NC(=O)/N=[N+](\[O-])O | 56 |
| C=C(C)NC(=N)O[N+](=O)[O-] | 142 |

| isomer | energy |
|---|---|
| C=C(S)C(=N)CCO | 0 |
| OCC[C@@]12NC[C@@H]1S2 | 38 |
| OCCC1=C(S)CN1 | 53 |